Calculated reactions, lowest barriers found (electronic energies, gas phase; products apart; ±2 kJ/mol)

**C=CCCO[SiH2]C**
- C[C@@H]1CCO[Si@@H]1C: Ea = 222 kJ/mol; energy change -99 kJ/mol
- C[C@@H]1CCO[Si@H]1C: Ea = 239 kJ/mol; energy change -98 kJ/mol
- C[SiH]1CCCCO1: Ea = 275 kJ/mol; energy change -119 kJ/mol
- C=CC=C.C[SiH2]O: Ea = 280 kJ/mol; energy change +39 kJ/mol  (loss of butadiene)
- C=CCC[OH+][SiH2][CH2-]: Ea = 310 kJ/mol; energy change +289 kJ/mol  ([1,3] hydrogen shift)
- C=C1CCO[SiH]1C.[H][H]: Ea = 312 kJ/mol; energy change +53 kJ/mol  (loss of hydrogen)
- C=CCC=O.C[SiH3]: Ea = 324 kJ/mol; energy change +184 kJ/mol
- C=CCC.C[SiH]=O: Ea = 367 kJ/mol; energy change +93 kJ/mol
- CC1CCO[SiH2]C1: Ea = 369 kJ/mol; energy change -75 kJ/mol